Computed reactions, easiest found (gas phase, electronic energies; relative to the pair in contact; products in contact; machine-learned potential, ±0.8 kcal/mol)

C=[NH2+].CSC=C=O
- C=[NH+]/C([O-])=C\[SH+]C: activation energy 24 kcal/mol; ΔE 11 kcal/mol  (addition)
- C=[NH+]/C(O)=C\SC: activation energy 50 kcal/mol; ΔE -13 kcal/mol  (addition)
O=C=Cc1ccco1.O=N[O-]
- O=NO.[O-]C#Cc1ccco1: activation energy 5 kcal/mol; ΔE 4 kcal/mol  (hydrogen transfer between molecules)
- O=NO[C@H]1C=CO[C@@]12C=C2[O-]: activation energy 44 kcal/mol; ΔE 39 kcal/mol
- C#C[O-].O=NOc1ccco1: activation energy 57 kcal/mol; ΔE 39 kcal/mol  (substitution at carbon)